Calculated reaction path (gas phase, no zero-point energy; from a machine-learned potential, ±2 kJ/mol)

SC(S)Br → Br.S=CS (loss of hydrogen bromide)

Reactant (Å):
S -0.057 -1.676 0.220
C -0.133 0.109 0.057
S 0.520 0.476 -1.581
Br 0.833 1.062 1.474
H -0.913 -1.746 1.245
H -1.153 0.456 0.158
H 0.678 1.786 -1.363

Transition state (Å), 115 kJ/mol above it:
S -0.872 -1.626 -0.471
C -0.029 -0.302 0.145
S 1.630 -0.384 0.403
Br 0.266 2.282 -0.980
H -2.093 -1.099 -0.303
H -0.557 0.595 0.443
H 1.673 0.994 0.354

Product (Å), at 12 kJ/mol:
S -0.932 -2.036 -0.054
C -0.010 -0.582 0.007
S 1.584 -0.543 0.303
Br 0.717 3.008 -0.223
H -2.113 -1.457 -0.308
H -0.574 0.331 -0.170
H 1.346 1.740 0.036

Bond lengths, start to saddle to product (Å; atoms in order): C2-Br4 1.96, 2.83, 3.67; S3-H7 1.34, 1.38, 2.31; Br4-H7 2.93, 2.33, 1.44


N[C@H]1CN2C[C@@H]2O1 → N=CCN1CC1O

Reactant (Å):
N 0.236 -0.043 2.188
C -0.267 0.592 1.008
C 0.845 0.788 -0.022
N 0.792 -0.427 -0.859
C -0.234 -0.355 -1.926
C -0.541 -0.972 -0.627
O -1.247 -0.184 0.285
H -0.521 -0.308 2.802
H 0.758 -0.878 1.953
H -0.773 1.512 1.291
H 0.675 1.683 -0.619
H 1.817 0.858 0.457
H -0.692 0.609 -2.109
H -0.017 -0.960 -2.794
H -0.644 -2.039 -0.482

Transition state (Å), 242 kJ/mol above it:
N 0.163 0.104 2.216
C 0.011 0.872 1.128
C 0.946 0.790 -0.048
N 0.747 -0.489 -0.752
C -0.353 -0.443 -1.745
C -0.590 -1.061 -0.436
O -1.340 -0.364 0.481
H -0.819 -0.487 1.667
H 0.951 -0.525 2.077
H -0.685 1.698 1.205
H 0.804 1.634 -0.721
H 1.970 0.813 0.329
H -0.832 0.515 -1.903
H -0.187 -1.043 -2.627
H -0.603 -2.138 -0.323

Product (Å), at 39 kJ/mol:
N 0.679 -0.022 2.379
C 0.573 0.987 1.615
C 0.581 0.972 0.110
N 0.651 -0.385 -0.395
C 0.066 -0.596 -1.727
C -0.626 -1.087 -0.527
O -1.809 -0.439 -0.205
H -1.970 -0.559 0.735
H 0.818 -0.857 1.804
H 0.448 1.966 2.076
H -0.305 1.513 -0.238
H 1.457 1.518 -0.249
H -0.395 0.264 -2.199
H 0.607 -1.264 -2.380
H -0.588 -2.132 -0.251

Changing bonds at start, saddle and product (Å; atoms numbered as listed): N1-H8 1.01, 1.27, 3.16; C2-O7 1.44, 1.94, 3.32; O7-H8 2.62, 1.30, 0.96


CN1CNC(=O)C(N)C1 → CN1CN=C(O)C(N)C1 ([1,3] hydrogen shift)

Reactant (Å):
C 0.947 0.336 1.873
N 0.423 1.101 0.750
C 1.290 1.094 -0.390
N 1.302 -0.205 -1.079
C 0.185 -0.969 -1.241
O 0.114 -1.856 -2.073
C -0.955 -0.720 -0.250
N -2.268 -0.980 -0.808
C -0.910 0.688 0.343
H 0.236 0.388 2.695
H 1.139 -0.718 1.644
H 1.881 0.788 2.202
H 0.957 1.874 -1.078
H 2.310 1.317 -0.079
H 2.014 -0.372 -1.773
H -0.789 -1.445 0.551
H -2.255 -1.889 -1.254
H -2.456 -0.315 -1.548
H -1.588 0.746 1.192
H -1.266 1.400 -0.408

Transition state (Å), 185 kJ/mol above it:
C 0.952 0.325 1.878
N 0.419 1.124 0.782
C 1.308 1.178 -0.356
N 1.255 -0.044 -1.160
C 0.238 -0.857 -1.126
O 0.429 -1.792 -1.990
C -0.954 -0.713 -0.228
N -2.235 -0.944 -0.873
C -0.913 0.700 0.375
H 0.238 0.335 2.700
H 1.160 -0.718 1.611
H 1.879 0.776 2.227
H 1.027 2.024 -0.984
H 2.327 1.331 -0.007
H 1.489 -0.981 -2.075
H -0.843 -1.455 0.566
H -2.255 -1.875 -1.270
H -2.347 -0.304 -1.649
H -1.589 0.752 1.225
H -1.274 1.405 -0.379

Product (Å), at 42 kJ/mol:
C 0.919 0.361 1.931
N 0.379 1.169 0.848
C 1.273 1.250 -0.286
N 1.329 0.079 -1.164
C 0.363 -0.738 -1.118
O 0.377 -1.840 -1.907
C -0.877 -0.667 -0.256
N -2.125 -0.912 -0.964
C -0.925 0.711 0.405
H 0.201 0.345 2.752
H 1.143 -0.676 1.650
H 1.838 0.818 2.292
H 0.983 2.103 -0.905
H 2.281 1.433 0.080
H 1.205 -1.800 -2.400
H -0.782 -1.444 0.507
H -2.102 -1.820 -1.407
H -2.239 -0.232 -1.705
H -1.621 0.696 1.242
H -1.305 1.430 -0.327

Bond lengths, start to saddle to product (Å; atoms in order): N4-H15 1.01, 1.33, 2.25; O6-H15 2.43, 1.34, 0.96